Calculated start, saddle point and product (electronic energies, gas phase; from a machine-learned potential, ±2 kJ/mol)

N#C[C@@]12C[C@@H]1OC[C@H]2S → N=C=C1CC1OCC=S

16
reactant, positions in Å
N -2.1 2.0 1.0
C -1.5 1.2 0.5
C -0.7 0.1 -0.1
C -1.1 -0.4 -1.4
C 0.2 0.4 -1.3
O 1.4 -0.3 -1.1
C 1.6 -0.5 0.3
C 0.2 -0.8 0.8
S 0.0 -0.5 2.6
H -1.9 0.1 -1.9
H -0.9 -1.5 -1.6
H 0.3 1.4 -1.7
H 2.2 -1.4 0.4
H 2.0 0.3 0.7
H -0.1 -1.8 0.7
H 0.4 0.8 2.6

16
transition state, 231 kJ/mol above the reactant
N -1.6 1.6 1.7
C -1.3 1.1 0.6
C -0.8 0.3 -0.3
C -1.1 -0.5 -1.5
C 0.2 0.3 -1.4
O 1.3 -0.4 -1.1
C 1.6 -0.4 0.3
C 0.5 -0.9 1.1
S 0.3 -0.5 2.7
H -1.9 -0.1 -2.2
H -1.0 -1.6 -1.5
H 0.3 1.2 -2.0
H 2.5 -1.0 0.4
H 1.9 0.6 0.6
H 0.0 -1.8 0.7
H -1.1 1.0 2.5

16
product, 210 kJ/mol relative to the reactant
N -2.2 1.2 1.7
C -1.7 0.7 0.7
C -1.1 0.3 -0.4
C -1.2 -0.2 -1.8
C 0.1 0.3 -1.2
O 1.1 -0.7 -1.0
C 1.8 -0.4 0.2
C 1.0 -0.9 1.4
S 1.2 -0.2 2.9
H -1.7 0.4 -2.5
H -1.2 -1.2 -1.9
H 0.5 1.3 -1.6
H 2.7 -1.1 0.1
H 2.1 0.6 0.3
H 0.4 -1.7 1.2
H -2.2 0.6 2.5

Changing bonds at start, saddle and product (Å; atoms numbered as listed): C3–C8 1.54, 2.21, 3.06; S9–H16 1.34, 2.06, 3.50; N1–H16 3.26, 1.08, 1.02


OCON=S → C=O.O=NS (loss of formaldehyde)

8
reactant, positions in Å
O 0.0 1.0 -0.9
C 0.7 0.1 -0.2
O 0.4 0.0 1.2
N -0.8 -0.5 1.6
S -1.8 -1.1 0.5
H -0.9 0.7 -1.1
H 0.6 -0.9 -0.6
H 1.8 0.4 -0.2

8
transition state, 111 kJ/mol above the reactant
O -0.1 0.9 -0.9
C 0.8 0.2 -0.5
O 0.4 -0.2 1.4
N -0.8 -0.6 1.6
S -1.9 -0.7 0.4
H -1.1 0.2 -0.7
H 0.8 -0.9 -0.6
H 1.8 0.7 -0.3

8
product, 37 kJ/mol relative to the reactant
O 0.2 0.8 -1.3
C 1.3 0.7 -0.8
O -0.1 -1.0 1.7
N -1.2 -1.3 1.8
S -2.3 -0.8 0.5
H -1.4 -0.1 -0.2
H 1.5 0.2 0.1
H 2.2 1.1 -1.4

Changing bonds at start, saddle and product (Å; atoms numbered as listed): O1–H6 0.96, 1.26, 2.13; C2–O3 1.45, 2.00, 3.34; S5–H6 2.52, 1.58, 1.35


CC(O)/C(Br)=C1\NO1 → C[C@@H](O)[C@]1(Br)NC1=O ([1,3] shift of a group)

14
reactant, positions in Å
C -1.0 -1.5 0.5
C -0.6 -0.1 -0.0
O -1.6 0.9 0.3
C 0.7 0.4 0.4
Br 1.1 0.4 2.3
C 1.6 0.8 -0.4
N 2.0 0.9 -1.7
O 2.9 1.2 -0.4
H -0.3 -2.2 0.2
H -2.0 -1.8 0.1
H -1.1 -1.4 1.6
H -0.6 -0.2 -1.1
H -2.5 0.5 0.3
H 1.7 1.9 -2.0

14
transition state, 51 kJ/mol above the reactant
C -1.0 -1.5 0.6
C -0.6 -0.2 -0.1
O -1.6 0.9 0.2
C 0.7 0.4 0.4
Br 1.1 0.3 2.3
C 1.6 0.9 -0.4
N 1.6 1.1 -1.8
O 2.9 1.2 -0.3
H -0.3 -2.2 0.4
H -2.0 -1.8 0.1
H -1.2 -1.4 1.6
H -0.5 -0.3 -1.1
H -2.4 0.5 0.0
H 1.7 2.1 -1.9

14
product, -195 kJ/mol relative to the reactant
C -0.7 -1.5 0.5
C -0.6 -0.2 -0.3
O -1.7 0.6 -0.1
C 0.6 0.6 0.2
Br 0.6 1.2 2.0
C 1.9 0.6 -0.5
N 1.1 1.6 -0.8
O 3.0 0.1 -0.5
H 0.2 -2.1 0.3
H -1.6 -2.1 0.1
H -0.9 -1.3 1.5
H -0.4 -0.4 -1.3
H -2.5 0.1 -0.3
H 1.3 2.6 -0.6

Changing bonds at start, saddle and product (Å; atoms numbered as listed): N7–O8 1.57, 1.94, 2.43; C4–N7 2.59, 2.48, 1.49